Calculated reaction energies (electronic energies, gas phase; products apart; closed-shell steps only; from a machine-learned potential, ±4 kJ/mol)

reactant: CC(N)C(=O)NCOc1ccccc1
product: CC(N)=C=O.NCOc1ccccc1
reaction energy: 193 kJ/mol

reactant: CC(N)C(=O)NCOc1ccccc1
product: CCN.O=C=NCOc1ccccc1
reaction energy: 96 kJ/mol